Calculated start, saddle point and product (gas phase, electronic energies; ±0.6 kcal/mol)

C=C(CO)N(O)C(N)(F)F → C=C(CO)N(O)C(=N)F.F (loss of hydrogen fluoride)

18
reactant, positions in Å
C -1.39 0.87 1.23
C -0.86 0.36 0.12
C -1.66 0.20 -1.13
O -0.92 0.70 -2.24
N 0.49 -0.02 -0.05
O 0.61 -1.17 -0.87
C 1.35 -0.18 1.09
N 2.62 -0.63 0.71
F 1.46 1.02 1.70
F 0.77 -0.99 2.04
H -0.87 0.94 2.17
H -2.40 1.25 1.19
H -1.89 -0.86 -1.28
H -2.60 0.75 -1.00
H -1.46 0.60 -3.02
H 0.75 -0.78 -1.74
H 3.17 -0.78 1.55
H 2.54 -1.49 0.19

18
transition state, 40 kcal/mol above the reactant
C -1.40 0.33 1.30
C -0.90 0.26 0.07
C -1.65 0.46 -1.21
O -0.75 1.02 -2.16
N 0.45 -0.15 -0.13
O 0.60 -1.26 -0.95
C 1.44 0.08 0.70
N 2.56 -0.64 0.75
F 1.37 1.23 1.32
F 0.85 -1.44 2.17
H -0.81 -0.01 2.14
H -2.41 0.68 1.44
H -2.02 -0.50 -1.56
H -2.50 1.12 -1.01
H -1.23 1.14 -2.99
H 0.74 -0.87 -1.82
H 3.23 -0.18 1.34
H 2.14 -1.47 1.28

18
product, 0 kcal/mol relative to the reactant
C -1.49 1.24 1.45
C -1.05 0.45 0.47
C -1.68 0.37 -0.88
O -0.68 0.68 -1.84
N 0.07 -0.40 0.64
O -0.03 -1.63 -0.00
C 1.32 -0.03 1.01
N 2.39 -0.64 0.72
F 1.30 1.07 1.75
F 2.24 -1.94 -1.47
H -1.06 1.25 2.43
H -2.30 1.93 1.24
H -2.08 -0.63 -1.04
H -2.50 1.09 -0.91
H -0.95 0.33 -2.69
H 0.59 -1.61 -0.76
H 3.18 -0.23 1.19
H 2.46 -1.52 -0.63

Bond lengths, start to saddle to product (Å; atoms in order): C7-F10 1.38, 2.21, 3.26; N8-H18 1.01, 1.08, 1.61; F10-H18 2.61, 1.57, 0.96


CCS/C(=N\N)N(C)O → C=C.CN(O)C(=S)NN (loss of ethylene)

20
reactant, positions in Å
C -2.03 0.18 -1.43
C -0.70 0.79 -1.83
S 0.72 -0.31 -1.58
C 0.67 -0.39 0.20
N 0.24 -1.38 0.88
N -0.39 -2.42 0.23
N 1.06 0.80 0.86
C 0.99 0.75 2.31
O 2.44 1.07 0.53
H -2.83 0.89 -1.58
H -2.02 -0.12 -0.38
H -2.24 -0.71 -2.02
H -0.67 1.03 -2.89
H -0.50 1.71 -1.27
H -0.25 -3.26 0.78
H -0.08 -2.53 -0.73
H -0.04 0.55 2.60
H 1.30 1.72 2.68
H 1.63 -0.03 2.72
H 2.37 1.74 -0.16

20
transition state, 48 kcal/mol above the reactant
C -1.82 0.51 -1.00
C -0.91 0.71 -2.05
S 1.33 -0.28 -1.47
C 0.72 -0.33 0.10
N -0.32 -1.11 0.45
N -0.59 -2.20 -0.41
N 0.95 0.71 0.97
C 0.96 0.49 2.40
O 2.03 1.55 0.64
H -2.07 1.38 -0.41
H -1.21 -0.21 -0.10
H -2.62 -0.20 -1.18
H -0.93 0.06 -2.91
H -0.40 1.65 -2.17
H -0.69 -3.01 0.19
H 0.18 -2.34 -1.06
H 0.13 -0.17 2.64
H 0.82 1.45 2.89
H 1.90 0.06 2.72
H 2.20 1.34 -0.30

20
product, 10 kcal/mol relative to the reactant
C -2.26 1.23 -0.49
C -1.12 1.49 -1.12
S 1.94 -1.11 -1.57
C 1.02 -0.80 -0.20
N -0.10 -1.52 0.17
N -0.58 -2.53 -0.70
N 1.34 0.20 0.62
C 0.70 0.57 1.85
O 2.36 1.06 0.27
H -2.61 1.85 0.32
H -0.86 -0.94 0.47
H -2.89 0.40 -0.78
H -0.77 0.88 -1.94
H -0.49 2.33 -0.84
H -0.09 -3.38 -0.46
H -0.27 -2.29 -1.64
H 0.25 -0.31 2.30
H -0.07 1.33 1.68
H 1.46 0.97 2.52
H 2.70 0.64 -0.55

Changing bonds at start, saddle and product (Å; atoms numbered as listed): C1-H11 1.09, 1.31, 2.76; C2-S3 1.82, 2.52, 4.04; N5-H11 2.88, 1.37, 1.01


C/C=N/C(S)N(C)O → C/C=N/C([S-])[NH+](C)O ([1,3] hydrogen shift)

18
reactant, positions in Å
C 1.98 2.40 0.70
C 1.54 1.12 0.07
N 0.33 0.76 0.10
C -0.11 -0.47 -0.54
S 1.14 -1.77 -0.76
N -1.22 -0.96 0.27
C -1.94 -2.06 -0.37
O -2.20 0.10 0.26
H 1.14 2.92 1.15
H 2.45 3.04 -0.04
H 2.73 2.20 1.47
H 2.30 0.51 -0.41
H -0.45 -0.22 -1.56
H 1.29 -1.99 0.55
H -2.26 -1.79 -1.38
H -2.82 -2.26 0.24
H -1.30 -2.93 -0.40
H -1.70 0.82 0.68

18
transition state, 23 kcal/mol above the reactant
C 1.87 2.56 0.45
C 1.53 1.20 -0.06
N 0.34 0.76 -0.04
C 0.08 -0.56 -0.57
S 1.31 -1.85 -0.34
N -0.98 -1.17 0.33
C -1.91 -2.04 -0.40
O -1.79 -0.22 1.00
H 0.99 3.06 0.84
H 2.30 3.16 -0.36
H 2.63 2.48 1.23
H 2.34 0.57 -0.44
H -0.30 -0.45 -1.59
H 0.07 -1.91 0.73
H -2.49 -1.44 -1.11
H -2.57 -2.51 0.32
H -1.32 -2.79 -0.92
H -1.21 0.57 0.97

18
product, 7 kcal/mol relative to the reactant
C 1.93 2.49 0.59
C 1.57 1.17 -0.01
N 0.37 0.74 -0.01
C 0.12 -0.55 -0.64
S 1.37 -1.78 -0.72
N -1.02 -1.11 0.26
C -1.82 -2.14 -0.40
O -1.89 -0.10 0.73
H 1.06 2.97 1.04
H 2.35 3.14 -0.18
H 2.70 2.34 1.34
H 2.35 0.56 -0.46
H -0.39 -0.35 -1.59
H -0.50 -1.52 1.05
H -2.35 -1.66 -1.22
H -2.53 -2.54 0.32
H -1.14 -2.90 -0.76
H -1.28 0.67 0.69

Bond lengths, start to saddle to product (Å; atoms in order): S5-H14 1.34, 1.64, 2.59; N6-H14 2.73, 1.35, 1.03